Calculated reactions (electronic energies, gas phase; products apart; from a machine-learned potential)

CC(/N=C\[CH2:1]C)=[O:2] → C/C(=N/C=[CH:1]/C)[OH:2] ([1,5] hydrogen shift): broken C1–H3; formed O2–H3; barrier 32.4 ± 0.5 kcal/mol; ΔE 4.8 ± 0.5 kcal/mol

---

C[C@]12CC[C@@:1]1(C#[N:2])[C@H:3]([OH:4])C2 → CC1(C[CH:3]=[O:4])CC[C:1]1=C=[NH:2] (rearrangement): broken C1–C3, O4–H5; formed N2–H5; barrier 39.8 ± 0.7 kcal/mol; ΔE 18.1 ± 0.7 kcal/mol

C[C@]12C[CH2:1][C@@:2]1(C#N)[C@H:3](O)C2 → CC1(C[CH3:1])C[C:3](O)=[C:2]1C#N (rearrangement): broken C1–C2, C3–H4; formed C1–H4; barrier 62.1 ± 2.1 kcal/mol; ΔE -8.6 ± 0.7 kcal/mol

C[C@@:1]12C[C@@H](O)[C@:4]1(C#N)[CH2:3][CH2:2]2 → C[C:1]1=[C:4](C#N)C(O)C1.[CH2:2]=[CH2:3] (retro-[2+2] cycloaddition): broken C1–C2, C3–C4; barrier 73.0 ± 2.1 kcal/mol; ΔE 24.6 ± 0.7 kcal/mol

C[C@]12CC[C@@:1]1(C#N)[C@H:2]([OH:3])C2 → C[C@]1(C[CH:2]=[O:3])CC[C@@H:1]1C#N (rearrangement): broken C1–C2, O3–H4; formed C1–H4; barrier 78.0 ± 0.7 kcal/mol; ΔE -10.1 ± 0.7 kcal/mol

C[C@]12CC[C@@]1(C#N)[C@H:1]([OH:2])[CH2:3]2 → CC1([CH3:3])CCC1(C#N)[CH:1]=[O:2] (rearrangement): broken C1–C3, O2–H4; formed C3–H4; barrier 80.1 ± 0.7 kcal/mol; ΔE -11.4 ± 0.7 kcal/mol